Calculated reactions, lowest barriers found (electronic energies, gas phase; products apart; ±3 kJ/mol)

Reactant: O=C(O)c1cnn[nH]1
Product: O=C(O)c1cn[nH]n1
Barrier: 222 kJ/mol
Reaction energy: -9 kJ/mol

Reactant: O=C(O)c1cnn[nH]1
Product: O=C(O)C1C=NN=N1
Barrier: 258 kJ/mol
Reaction energy: 129 kJ/mol

Reactant: O=C(O)c1cnn[nH]1
Product: O=C=O.c1c[nH]nn1
Barrier: 305 kJ/mol
Reaction energy: -15 kJ/mol

Reactant: CC1=C2C[C@@H](S)[C@@H]2OCO1
Product: C=O.CC(=O)C1=CC(S)C1
Barrier: 142 kJ/mol
Reaction energy: 66 kJ/mol

Reactant: CC1=C2C[C@@H](S)[C@@H]2OCO1
Product: CC1=C(CC=S)COCO1
Barrier: 279 kJ/mol
Reaction energy: -32 kJ/mol

Reactant: CC1=C2C[C@@H](S)[C@@H]2OCO1
Product: CC1=C(C)C(C=S)OCO1
Barrier: 280 kJ/mol
Reaction energy: -37 kJ/mol

Reactant: CC1=C2C[C@@H](S)[C@@H]2OCO1
Product: C=C=C1C[C@@H](S)[C@@H]1OCO
Barrier: 343 kJ/mol
Reaction energy: 100 kJ/mol